Easiest reactions found, calculated (gas phase, electronic energies; reactants and products apart; closed-shell steps only)

From CC(F)C(=O)C(C)(C)Cl

| product | barrier (eV) | reaction energy (eV) |
|---|---|---|
| C=C(C)C(=O)C(C)F.Cl | 2.29 ± 0.03 | 0.73 ± 0.03 |
| C=CC(=O)C(C)(C)Cl.F | 2.61 ± 0.03 | 0.49 ± 0.03 |
| C/C(F)=C(\O)C(C)(C)Cl | 3.12 ± 0.03 | 0.40 ± 0.03 |
| C[C@H](F)C(=O)[C@H](C)CCl | 3.12 ± 0.03 | -0.01 ± 0.03 |
| CC(C)(Cl)[C@]1(O)C[C@@H]1F | 3.66 ± 0.09 | 0.91 ± 0.03 |
| C=C(C)Cl.CC(F)C=O | 3.67 ± 0.03 | 1.22 ± 0.03 |

* * *

From C/N=N/C(O)F.C=C1N2NC12N

| product | barrier (eV) | reaction energy (eV) |
|---|---|---|
| CN(C[C@H]1N2N[C@@]12N)/N=C(\O)F | 1.80 ± 0.04 | -1.37 ± 0.04 |

* * *

From CCNC1CCCC1

| product | barrier (eV) | reaction energy (eV) |
|---|---|---|
| CCCC/C=N\CC | 4.37 ± 0.02 | 0.44 ± 0.02 |

* * *

From CN/C(O)=C(/COC)N=O

| product | barrier (eV) | reaction energy (eV) |
|---|---|---|
| C=C(N=O)C(=O)NC.CO | 0.84 ± 0.03 | 0.47 ± 0.03 |
| C/[NH+]=C(O)/C(=C\OC)[N-]O | 1.63 ± 0.03 | 1.18 ± 0.03 |
| C[NH2+]C(=O)/C(COC)=N/[O-] | 1.94 ± 0.03 | 0.57 ± 0.03 |